Isomers by computed energy, kJ/mol (gas phase, electronic energies; best shapes found; ±3 kJ/mol)

COC(=C=O)NC(=N)Cl  0
COC#COC(=N)NCl  260
COC#COC1(Cl)NN1  338

---

CC(=N)C1=CCCC1  0
C/C(N)=C1\C=CCC1  7
C=C(N)C1=CCCC1  15

---

C/N=C(\CN)CS  0
CN/C(=C\S)CN  0
C=N[C-](C[NH3+])CS  204

---

CCCC(=O)N=P(C)=N  0
CCCC1=NP(C)NO1  103
CC/C=C1\NP(C)NO1  168

---

C=C(/C=C/C)OC(=O)NC  0
C=C=CC(C)OC(=O)NC  53
C=C1CC(C)O/C(=N\C)O1  56
CN[C@@]12CC(=C[C@@H](C)O1)O2  310

---

O[C@H](CS)[C@@H](O)c1ccncc1  0
O[C@@H]1CS[C@]2(C=CN=CC2)[C@@H]1O  63
O[C@H]1[C@H]2C=CN=C[C@@H]2O[C@@H]1CS  137